Isomers, calculated energies in eV (electronic energies, gas phase; best shapes found; from a machine-learned potential, ±0.02 eV)

CNC#CC(N)=S  0.00
CN=C=C=C(N)S  0.49
CNC#CC(=N)S  0.50
CN[C]C1SC1=N  1.04
CN1C=C1C(=N)S  2.06